Calculated relative energies of isomers, kJ/mol (electronic energies, gas phase; best shapes found; machine-learned potential, ±2 kJ/mol)

isomer,energy
C=C=CNC(=O)CC=C,0
N=C1C[C@]23C[C@@]2(CO1)C3,42
CC1C=C=COC(=N)C1,54
C#CCOC(=N)CC=C,80

isomer,energy
O=C(CBr)N=C=S,0
O=C1CN=C1SBr,128
O=C(CBr)C1=NS1,200
O/C(=C/Br)C1=NS1,229